[1,5] shift of a group, calculated reaction energy (electronic energies, gas phase; closed-shell steps only; from a machine-learned potential, ±3 kJ/mol)

reaction energy in kJ/mol
N[C@@]1(C2=COO2)C[C@@H]1Cl | [O-]/C=C1\O[NH2+][C@]12C[C@@H]2Cl | 124
C=CC(=C=NC)CC | CC/C=C(\C#N)CC | -135
C/C(=C/N=C(/C)N)SS | CC(=S)/C=N/C(C)(N)S | 50
CC/C(=C/CO)C(F)=S | C=C/C(CC)=C(/F)SO | 70
C=C(C)/C(Cl)=C/CNS | C=C/C(Cl)=C(/C)CNS | 7
CC/N=C(\C#N)ON | C=NC(=C=NC)ON | 185